Calculated relative energies of isomers, kcal/mol (gas phase, electronic energies; best shapes found; machine-learned potential, ±0.6 kcal/mol)

| isomer | energy |
|---|---|
| COC(C)=C=C[SiH2]Cl | 0.0 |
| COC=C=C(C)[SiH2]Cl | 2.7 |
| CC#CC(OC)[SiH2]Cl | 8.6 |

---

| isomer | energy |
|---|---|
| C[C@H]1CC[C@H](O)C(=O)N1 | 0.0 |
| C[C@H]1CC[C@H](O)C(O)=N1 | 13.4 |
| C=CCCC(O)C(N)=O | 18.2 |
| C/C=C\CC(O)C(=N)O | 27.9 |
| CC(=N)CCC(O)C=O | 29.9 |
| C[C@H]1CC[C@@H]2O[C@]2(O)N1 | 33.1 |
| C=CC(C)N/C(O)=C/O | 50.6 |
| CC(CCC=O)N[C]O | 51.8 |

---

| isomer | energy |
|---|---|
| N/C=C(\CCl)N=O | 0.0 |
| C=C(N=O)C(N)Cl | 11.4 |
| NC(Cl)C1=NOC1 | 12.4 |

---

| isomer | energy |
|---|---|
| C=CC(=S)OC | 0.0 |
| COC1(S)C=C1 | 48.6 |
| COC1=CC1S | 48.8 |

---

| isomer | energy |
|---|---|
| CC1(Cl)C=C(C=O)CN1 | 0.0 |
| CC1=C(Cl)C(C=O)CN1 | 5.5 |
| CC(=N)/C(Cl)=C(\C)C=O | 11.1 |
| CC1=NC[C@H]2[C@@H](O)[C@@]12Cl | 15.5 |
| C=N/C(C)=C(Cl)\C=C/O | 19.5 |
| C=C1NC[C@H]2[C@@H](O)[C@@]12Cl | 22.3 |
| CC1=C(Cl)[C@H]2CN1[C@@H]2O | 45.3 |

---

| isomer | energy |
|---|---|
| CCC1(C)OC=C1C=O | 0.0 |
| CCC1(C)OCC1=C=O | 7.9 |
| C=C(CC)OCC#CO | 34.4 |

---

| isomer | energy |
|---|---|
| C/N=N/C=C=C(C)Br | 0.0 |
| CNN=C=C=C(C)Br | 6.4 |
| C/N=N/C#CC(C)Br | 8.3 |
| C=C(Br)C#CNNC | 15.1 |

---

| isomer | energy |
|---|---|
| CC1(CCl)CN=CN1 | 0.0 |
| C=C(CCl)CNC=N | 16.0 |
| C=C(CCl)C/N=C\N | 16.7 |
| CC(/C=N\C=N)CCl | 18.7 |
| [C-]#[N+]CC(C)(N)CCl | 19.4 |
| CC1(CCl)CN[C]N1 | 22.9 |
| C=N[CH-]/[NH+]=C(\C)CCl | 45.5 |
| CC1([CH-]Cl)CN=C[NH2+]1 | 75.2 |

---

| isomer | energy |
|---|---|
| C=C(C)/C(=C/Cl)CF | 0.0 |
| C=C1[C@H](Cl)C[C@@]1(C)F | 1.2 |
| CC1=C(CF)C(Cl)C1 | 3.5 |
| CC1=C(CF)C1CCl | 28.4 |

---

| isomer | energy |
|---|---|
| CO[C@H](S)[C@@H]1CCOC1 | 0.0 |
| CO[C@H](S)[C@H]1CCOC1 | 0.1 |
| C[C@]1(CCO)CO[C@H]1S | 7.0 |
| C=C(CCO)C(S)OC | 10.0 |
| CO[C@H](S)[C@]1(C)CCO1 | 12.4 |